Easiest reactions found, calculated (gas phase, no zero-point energy; products apart; machine-learned potential)

Start: C/C=C/N1CC1=O
1. CC1C=NC(=O)C1; Ea = 22.8 ± 2.1 kcal/mol, energy change -46.3 ± 0.5 kcal/mol
2. C=N/C=C/C.[C-]#[O+]; Ea = 27.8 ± 0.5 kcal/mol, energy change -15.4 ± 0.5 kcal/mol
3. C/C=C/N=C/C=O; Ea = 57.8 ± 0.5 kcal/mol, energy change -19.5 ± 0.5 kcal/mol
4. C=C/C=N/C(C)=O; Ea = 62.3 ± 0.5 kcal/mol, energy change -31.3 ± 0.5 kcal/mol

Start: SCC1=CCC=C1Cl
1. SCC1=C(Cl)C=CC1; Ea = 30.9 ± 0.6 kcal/mol, energy change -0.7 ± 0.6 kcal/mol
2. SCC1=C(Cl)CC=C1; Ea = 31.4 ± 0.6 kcal/mol, energy change -0.4 ± 0.6 kcal/mol
3. ClC1=CCCC12CS2; Ea = 51.4 ± 0.6 kcal/mol, energy change 0.2 ± 0.6 kcal/mol
4. ClC1=C2CSC2CC1; Ea = 65.8 ± 0.6 kcal/mol, energy change 10.3 ± 0.6 kcal/mol
5. C=S.ClC1=CCC=C1; Ea = 88.0 ± 0.6 kcal/mol, energy change 29.5 ± 0.6 kcal/mol